Isomers, calculated energies in kJ/mol (electronic energies, gas phase; best shapes found; ±3 kJ/mol)

NCC1(CN)NCNS1 < NC[C@@H]1NCNS[C@@H]1N < C=NSC(N)(CN)CN < C=NC(CN)(CN)SN
0, 19, 44, 67